Isomers by computed energy, kJ/mol (electronic energies, gas phase; best shapes found)

O=CC1=CCN(N=O)C=C1  0
C=CC1=CC=NN(C=O)O1  76 ± 3
C=CC1(C=O)C=CN=NO1  94 ± 3
O=C[C@@]12ON3C[C@@H]1[C@@H]2C=N3  95 ± 3
C=CN1N=CC=C(C=O)O1  123 ± 3
C=C/C(C=O)=C\C=N/N=O  132 ± 3
C=C[C@@]12ON3N=C[C@@H]1O[C@H]32  278 ± 3
C=CC1(C=O)C[C]N=NO1  321 ± 3

CC[C@@H]1S[C@H](C)C(C)=C1C  0
CC[C@@H]1SC(C)=C(C)[C@@H]1C  2 ± 3
C=C1S[C@@H](CC)[C@H](C)[C@H]1C  8 ± 3
C=C1[C@@H](C)[C@@H](C)S[C@@H]1CC  22 ± 3
CC/C=C(\C)C(C)C(C)=S  81 ± 3

C=CCCOC=O  0
C/C(=C/O)CC=O  18 ± 1
C=C1CCOC1O  23 ± 1
C/C(=C\O)CC=O  26 ± 1
C=C(C=O)CCO  28 ± 1
OCC1=COCC1  43 ± 1
C=CC(=C)C(O)O  46 ± 1
O/C=C1/CCOC1  50 ± 1
C[C@@]12CCO[C@@H]1O2  52 ± 1

C#CSC(=O)CCN(C)O  0
C#CSC1(O)CCN(C)O1  12 ± 3
C#CS/C(O)=C/CN(C)O  62 ± 3